Loss of water, calculated reaction energy and barrier (gas phase, no zero-point energy; reactants and products apart; closed-shell steps only; ±0.6 kcal/mol)

(reaction energy, barrier; kcal/mol)
C/C(O)=C1\CCC(N)C1>>C=C=C1CCC(N)C1.O  30  82
CCC1C=CCC1.CCO>>CC.CCC1=CC=CC1.O  4  95
C=C=CC(=C)C(N)(N)O>>C=C=CC(=C)C(=N)N.O  6  42
C[C@@H]([C@H](F)C(Cl)=C=N)[C@@H](O)S>>C[C@H](C=S)[C@H](F)C(Cl)=C=N.O  13  42
N[C@@H](O)S[C@@]1(O)C[C@]1(N)S>>N=CS[C@@]1(O)C[C@]1(N)S.O  9  55
C=C(O)C(Cl)(CC)CC>>C#CC(Cl)(CC)CC.O  31  81
CC(O)C1=C(C(F)F)C1>>C/C=C1\CC1=C(F)F.O  11  70
CC(C#CNO)NCO>>C=NC(C)C#CNO.O  11  57
CC(C)(O)C#CCCS>>C=C(C)C#CCCS.O  12  70
N=C(Br)CCOC1(O)CC1>>N=C(Br)CCOC1=CC1.O  43  87
C[C@@H](CCO)[C@H](O)SCN>>C=C[C@H](C)[C@H](O)SCN.O  11  79
CNC/C(CO)=C(/C)O>>C=C(O)C(=C)CNC.O  16  68
CO[C@@](C)(O)[C@@H](C)CSN=N>>CO/C(C)=C(\C)CSN=N.O  20  70
CC(C)OC(C)(O)C(C)C>>C=C(OC(C)C)C(C)C.O  17  68